Computed reactions and their energies (gas phase, electronic energies; reactants and products apart; closed-shell steps only; ±3 kJ/mol)

CC1C[CH:3]=[N:4]S1.FC1=[N:1]C[CH:2]=C1 → C[C@@H]1C[C@H:3]2[N:1]3C[C@@H:2](C=C3F)[N:4]2S1 ([4+2] cycloaddition): formed N1–C3, C2–N4; reaction energy +31 kJ/mol

CC1C[CH:3]=[N:4]S1.F[C:1]1=N[CH2:2]C=C1 → C[C@@H]1C[CH2:3][N:4]([C@:1]2(F)C=C[CH:2]=N2)S1 (addition): broken C2–H5; formed C1–N4, H5–C3; reaction energy -13 kJ/mol

CC1S[N:4]=C[CH2:3]1.FC1=NC[CH:1]=[CH:2]1 → C[C@H]1S[N:4]([C@H:2]2C(F)=NC[CH2:1]2)C=[CH:3]1 (addition): broken C3–H5; formed C1–H5, C2–N4; reaction energy -13 kJ/mol

* * *

F[C:1]#C[C:2]1([CH:3]=S)CCCS1 → F[C:1](=C=[C:2]1CCCS1)[CH:3]=S ([1,3] shift of a group): broken C2–C3; formed C1–C3; reaction energy -100 kJ/mol

F[C:1]#C[C:2]1(C=S)CCC[S:3]1 → F[C:1]1=C=[C:2](C=S)CCC[S:3]1 ([1,3] shift of a group): broken C2–S3; formed C1–S3; reaction energy -55 kJ/mol

FC#C[C:1]1(C=[S:2])CC[CH2:3][S:4]1 → FC#C/[C:1](=C/[SH:2])CC[CH:3]=[S:4] (rearrangement): broken C1–S4, C3–H5; formed S2–H5; reaction energy +57 kJ/mol

F[C:1]#C[C:2]1(C=S)CC[CH2:3][S:4]1 → F[CH:1]=C=[C:2](C=S)CC[CH:3]=[S:4] (rearrangement): broken C2–S4, C3–H5; formed C1–H5; reaction energy -13 kJ/mol

* * *

C=[C:1]([C:2](C)=O)[N:3](C(C)C)[NH2:4] → C=[C:1]=[N:3]C(C)C.C[C:2](=O)[NH2:4] (fragmentation): broken C1–C2, N3–N4; formed C2–N4; reaction energy -55 kJ/mol

* * *

COC(=O)c1ncc[c:2](P(C)[CH3:3])[n:1]1 → COC(=O)C1=NC=C[C:2]2(P(C)[CH2:3]2)[NH:1]1 (rearrangement): broken C3–H4; formed N1–H4, C2–C3; reaction energy +101 kJ/mol